Substituent effects on [R]CN=C=N with phosphaethene (addition), computed (electronic energies, gas phase; relative to separate molecules; lowest routes found; machine-learned potential, ±0.6 kcal/mol)

R = mercapto: C=P.N=C=NCS → N=C(CP)/N=C/S

R,barrier / kcal/mol,reaction energy / kcal/mol
trimethylsilyl,23,-23
methyl,24,-27
2-furyl,25,-29
dimethylamino,25,-38
benzyl,27,-25
chloromethyl,28,-24
mercapto,29,-29